Easiest reactions found, calculated (gas phase, no zero-point energy; products apart; closed-shell steps only)

Reactions of C/C(Br)=C(/CF)C(=O)N=O
  C=C(Br)/C(CF)=C(\O)N=O   ΔE = -1 ± 9 kJ/mol, Ea = 150 ± 9 kJ/mol  ([1,5] hydrogen shift)

* * *

Reactions of C=CC([Se]C)C(N)=O
  C=CC([Se]C)C(=N)O   ΔE = 56 ± 2 kJ/mol, Ea = 197 ± 2 kJ/mol  ([1,3] hydrogen shift)
  C/C=C/[Se]C.N=C=O   ΔE = 66 ± 2 kJ/mol, Ea = 255 ± 2 kJ/mol  (loss of isocyanic acid)
  C[Se][C@H]1C=C[C@]1(N)O   ΔE = 131 ± 2 kJ/mol, Ea = 330 ± 3 kJ/mol
  C=C[C@]1([Se]C)O[C@@H]1N   ΔE = 153 ± 2 kJ/mol, Ea = 331 ± 2 kJ/mol
  C[Se]C1CCNC1=O   ΔE = -59 ± 2 kJ/mol, Ea = 350 ± 2 kJ/mol
  C=CC[Se]C.N=C=O   ΔE = 65 ± 2 kJ/mol, Ea = 364 ± 2 kJ/mol  (loss of isocyanic acid)

* * *

Reactions of C/C=C1\[SiH2]CCC1N
  CC=C=CCC[SiH2]N   ΔE = 32 ± 2 kJ/mol, Ea = 242 ± 2 kJ/mol
  C/C=C1/C=CC[SiH2]1.N   ΔE = 41 ± 2 kJ/mol, Ea = 301 ± 2 kJ/mol  (loss of ammonia)
  C/C=C\[SiH2]CCC=N   ΔE = 57 ± 2 kJ/mol, Ea = 397 ± 2 kJ/mol
  C/C=C(/C=N)[SiH2]CC   ΔE = 28 ± 2 kJ/mol, Ea = 417 ± 2 kJ/mol

* * *

Reactions of C[C@H](N)C[C@H]1C=N1
  C[C@H]1C[C@@H]2N[C@@H]2N1   ΔE = -73 ± 2 kJ/mol, Ea = 152 ± 2 kJ/mol
  C=C(N)CC1CN1   ΔE = -46 ± 2 kJ/mol, Ea = 173 ± 2 kJ/mol
  C[C@H]1C[C@@H](C=N)N1   ΔE = -70 ± 2 kJ/mol, Ea = 222 ± 9 kJ/mol
  CC1CCN=CN1   ΔE = -182 ± 2 kJ/mol, Ea = 317 ± 2 kJ/mol